[1,3] hydrogen shift: 6 computed examples (electronic energies, gas phase; closed-shell steps only)

(barrier, reaction energy; kcal/mol)
CCc1c(O)c[nH]c1O → CCC1=C([O-])[NH2+]C=C1O: 58 ± 1, +21 ± 1
C=CC(N=C=O)c1cccs1 → C=C/C(N=C=O)=C1\CC=CS1: 87 ± 1, +9 ± 1
CC(C)(CC(N)=O)OCl → CC(C)(/C=C(\N)O)OCl: 62 ± 1, +23 ± 1
C=N[C@@H](C)[C@@H](O)N=O → C=[N+]=C(C)C(O)N[O-]: 44 ± 1, +27 ± 2
C=C=C1OC(O)=NOC1C → C=C=C1OC(=O)NOC1C: 40 ± 1, -9 ± 1
CCCN=C=CN → CCC/N=C/C=N: 51 ± 1, -17 ± 1